Calculated reactions (gas phase, no zero-point energy; relative to separate molecules; closed-shell steps only; from a machine-learned potential)

From C=C1C(=C=C(C)N=O)NC1C
1. C=C1O/N=C(/C)C#CNC1C; activation energy 38.9 ± 0.9 kcal/mol
2. C=C(/C=C1/NC(C)C1=C)N=O; activation energy 69.0 ± 2.1 kcal/mol
3. CC(=C=C1N[C@H]2C[C@@]12C)N=O; activation energy 86.0 ± 2.2 kcal/mol


From C1=NPCCC1.COC(Br)ON
1. CO[C@H](Br)ON[C@H]1CCCPN1; activation energy 50.1 ± 0.8 kcal/mol


From N[C@]1(S)OC[C@H](C=O)N1F
1. N[C@@]1(F)OC[C@H](C=O)N1S; activation energy 23.5 ± 0.7 kcal/mol
2. NC(=S)N(F)C(C=O)CO; activation energy 28.9 ± 0.7 kcal/mol
3. NC(=S)OCC(C=O)NF; activation energy 31.4 ± 0.7 kcal/mol
4. O[C@@H]1N[C@]2(S)OC[C@H]1N2F; activation energy 39.8 ± 0.7 kcal/mol
5. F.NC1(S)N=C(C=O)CO1; activation energy 43.8 ± 0.7 kcal/mol
6. N=C(S)N(F)C(C=O)CO; activation energy 50.6 ± 0.7 kcal/mol


From CC(/C=C/F)CF
1. C=C(C)/C=C/F.F; activation energy 63.0 ± 0.5 kcal/mol
2. C#CC(C)CF.F; activation energy 76.0 ± 0.5 kcal/mol
3. C=C/C=C/F.CF; activation energy 83.2 ± 2.1 kcal/mol